Easiest reactions found, calculated (gas phase, no zero-point energy; products apart)

reactant: CO[C@H](C)[C@H](OC=C=S)[SiH2]C
product: C#CS.COC(C)C(=O)[SiH2]C
reaction energy: +13.3 ± 0.8 kcal/mol
barrier: 44.6 ± 0.8 kcal/mol

reactant: CO[C@H](C)[C@H](OC=C=S)[SiH2]C
product: CO[C@H](C)[C@@H]1O[C@@H](C=S)C[SiH2]1
reaction energy: -20.7 ± 0.8 kcal/mol
barrier: 49.5 ± 2.2 kcal/mol

reactant: CO[C@H](C)[C@H](OC=C=S)[SiH2]C
product: CO[C@@H]1C[C@H]2S[C@H]2O[C@@H]1[SiH2]C
reaction energy: -29.3 ± 0.8 kcal/mol
barrier: 50.0 ± 0.8 kcal/mol

reactant: CO[C@H](C)[C@H](OC=C=S)[SiH2]C
product: C=CC(OC=C=S)[SiH2]C.CO
reaction energy: +18.0 ± 0.8 kcal/mol
barrier: 70.4 ± 0.8 kcal/mol